Calculated reactions, lowest barriers found (gas phase, no zero-point energy; products apart; machine-learned potential, ±3 kJ/mol)

From CO[C@]1(CP)[C@@H](F)N1C

| product | barrier (kJ/mol) | reaction energy (kJ/mol) |
|---|---|---|
| C/N=C/C(F)(CP)OC | 155 | -84 |
| C=NC(CF)(CP)OC | 250 | -48 |
| CN/C(F)=C(/CP)OC | 278 | -43 |

* * *

From C/C(CS)=C(\C)C(N)CN

| product | barrier (kJ/mol) | reaction energy (kJ/mol) |
|---|---|---|
| C[C@H]([C@H](N)CN)[C@@]1(C)CS1 | 216 | -13 |
| C/C=C(\C)C(N)CN.C=S | 319 | +113 |
| C/C(CN)=C(\C)CS.C=N | 424 | +99 |